[1,2] shift of a group: 9 computed examples (gas phase, no zero-point energy; closed-shell steps only; from a machine-learned potential)

barrier, reaction energy in kcal/mol
BC(C)(N)NO → C[BH2-]/C(N)=[NH+]/O: 7.6 ± 0.5, -18.4 ± 0.4
CSNC[SiH2]C(=S)CS → CSNC[SiH2]S[C]CS: 40.5 ± 0.6, 36.1 ± 0.6
OC(O)C(P)Br → OC(O)C=[PH2]Br: 48.8 ± 0.4, 13.2 ± 0.4
ClC1CCSSS1 → S=S1SCCC1Cl: 50.7 ± 2.1, 16.2 ± 0.5
NSCN(CO)CC[SiH3] → OCN(CC[SiH3])C[NH2+][S-]: 50.9 ± 0.6, 15.8 ± 0.7
C=C(C)SC1(SC)CCC1 → C=C(C)[S+]1CCC[C-]1SC: 64.1 ± 2.1, 32.4 ± 0.7
FCN/C(F)=C(/F)Cl → FCN[C]C(F)(F)Cl: 73.2 ± 0.6, 25.6 ± 0.6
COC(=O)C(C=[N+]([O-])[O-])OC → COC(=O)C([CH-]ON=O)OC: 75.2 ± 2.1, 34.6 ± 0.8
OC1=C=N[C]C(F)=C1F → OC1=C=NC(F)=C=C1F: 83.9 ± 2.1, -8.0 ± 2.1